Lowest calculated barriers found (gas phase, no zero-point energy; relative to separate molecules; closed-shell steps only; ±4 kJ/mol)

CC1(OCl)CC1.CNB(C)C=O

| product | reaction energy (kJ/mol) | barrier (kJ/mol) | kind |
|---|---|---|---|
| CNB(C)[C@H](O)[C@@H]1C[C@]1(C)OCl | -82 | 332 | addition |